Hydrogen shift, carried by another molecule, calculated (gas phase, electronic energies; reactants and products apart; closed-shell steps only; machine-learned potential)

reaction energy, barrier in kcal/mol
CN.O=C=CCF → CN.OC#CCF: 32.6 ± 0.5, 32.3 ± 0.5
CC(=O)OC=C=O.CO → CC(=O)OC#CO.CO: 37.6 ± 0.4, 64.6 ± 0.4
CP(C)C=C=O.NN → CP(C)C#CO.NN: 31.4 ± 0.6, 32.6 ± 0.6
O=C=CC=O.c1c[nH]cn1 → O=C=C=CO.c1c[nH]cn1: 17.6 ± 0.7, 19.6 ± 0.7
O=C1CC=CC1.OC1=NOC1S → O=C1CC=CC1.O=C1NOC1S: -7.9 ± 0.8, 45.8 ± 0.9
C=CO.CS/C=C/N(C)C → CC=O.CS/C=C/N(C)C: -9.3 ± 0.7, 26.4 ± 0.7
C#[N+][O-].O=C=CC=O → O=C=CC=O.[C-]#[N+]O: 14.7 ± 0.6, 35.3 ± 0.7
C#CC=C=O.O → C#CC#CO.O: 27.9 ± 0.3, 58.6 ± 0.2
C=C=O.C=CN(C)C → C#CO.C=CN(C)C: 33.6 ± 0.6, 38.3 ± 0.6
CN(C)C.O=C=CC1CCC1 → CN(C)C.OC#CC1CCC1: 30.1 ± 0.8, 28.2 ± 0.8
CNC.CSC=C=O → CNC.CSC#CO: 33.1 ± 0.6, 27.3 ± 0.6
C=C=O.NN → C#CO.NN: 33.6 ± 0.4, 36.5 ± 0.3